Isomers, calculated energies in eV (gas phase, electronic energies; best shapes found)

isomer,energy
CCC(=C=O)/C(C)=C(\N)CO,0.00
CCC1=C(O)C/C1=C(/N)CO,0.41 ± 0.03
C=C(O)C(=C=C(N)CO)CC,0.70 ± 0.03
CCC1=C(O)C=C1C(N)CO,2.08 ± 0.03

isomer,energy
C[C@@]12CSC[C@H]1CS2,0.00
C=C1CSC1(C)CS,0.20 ± 0.02
C[C@H]1C=[S+]C[C@H]1C[S-],1.60 ± 0.09

isomer,energy
C/C=C(\C)OC(C)(C)CC,0.00
C/C=C/COC(C)(C)CC,0.15 ± 0.02
C=CC(C)OC(C)(C)CC,0.15 ± 0.02
C=CCCOC(C)(C)CC,0.20 ± 0.02
CCC(C)(C)O[C@@H]1C[C@H]1C,0.40 ± 0.02

isomer,energy
CCC1=CC1C(=S)OC,0.00
COC(=S)CCC1=CC1,0.28 ± 0.03
CO[C@@]1(S)CCC2=C[C@H]21,0.89 ± 0.03